Partners for O=C1C=C(CCO)C(=O)O1: lowest computed barriers found (gas phase, electronic energies; relative to separate molecules; ±3 kJ/mol)

| partner | products | barrier (kJ/mol) | reaction energy (kJ/mol) |
|---|---|---|---|
| methylenetrimethylphosphorane | CP(C)(C)(C)OCCC1=CC(=O)OC1=O | -18 | -97 |
| formonitrile oxide | O=C1OC(=O)[C@@]2(CCO)ON=C[C@@H]12 | 49 | -154 |
| borane | BOC(=O)/C(=C\C=O)CCO | 52 | -131 |
| hydroxyborane | O=C1CC(BO)(CCO)C(=O)O1 | 79 | -127 |
| hydrogen chloride | O=C1OC(O)(Cl)C=C1CCO | 115 | 5 |
| 1,3-butadiene | O=C1C=C(CCO)C2(CC=CCO2)O1 | 139 | -65 |